Calculated reaction energies (gas phase, no zero-point energy; relative to separate molecules; from a machine-learned potential, ±0.03 eV)

Start: C=CC(N)=O.c1c[nH]cn1
1. C=CC(N)(O)n1ccnc1; ΔE = 0.20 eV
2. NC(=O)CCC1C=NC=N1; ΔE = -0.47 eV
Start: C=CC(=C)C.C=C[Si](C)(C)C
1. CC1=CCC([Si](C)(C)C)CC1; ΔE = -1.83 eV
2. C=CC1(C)CC[Si](C)(C)CC1; ΔE = -1.53 eV
Start: C=CC(=C)C.C=COC(C)=O
1. CC(=O)OC1CCC=C(C)C1; ΔE = -2.02 eV
2. C=CC(C)(CC=O)CC(C)=O; ΔE = -0.78 eV
3. C=COC(=O)CCC=C(C)C; ΔE = -0.89 eV
Start: C=CC(=C)C.C=CC(C)C
1. CC1=CCC(C(C)C)CC1; ΔE = -1.86 eV
2. CC1=CCCC(C(C)C)C1; ΔE = -1.86 eV
3. C=CC(=C)CCCC(C)C; ΔE = -0.96 eV
Start: C=CC(=C)C.C=CC(F)(F)F
1. CC1=CCC(C(F)(F)F)CC1; ΔE = -2.09 eV
2. CC1=CCCC(C(F)(F)F)C1; ΔE = -2.10 eV
3. C=C(C)C(CF)CC=C(F)F; ΔE = -0.21 eV
4. C=CC(C)(CF)CC=C(F)F; ΔE = -0.16 eV
Start: C=CC(=C)C.C=CSC
1. CSC1CC=C(C)CC1; ΔE = -1.85 eV